Isomers, calculated energies in kcal/mol (gas phase, no zero-point energy; best shapes found; machine-learned potential, ±0.9 kcal/mol)

| isomer | energy |
|---|---|
| CBS/C=N/Cc1ccc(N)cc1 | 0.0 |
| C[BH2-][S+]=C=NCc1ccc(N)cc1 | 25.1 |
| C[BH2-]S[C]NC=C1C=CC(=[NH2+])C=C1 | 64.3 |